Calculated relative energies of isomers, kcal/mol (electronic energies, gas phase; best shapes found; ±0.6 kcal/mol)

COCCC(=O)NCS(C)=O  0
COCCC(=O)N(C)CSO  3
COC/C=C(\O)NCS(C)=O  24
[CH2-][S+](O)CNC(=O)CCOC  28
COCCC(=O)N[CH-][S+](C)O  29
[CH2-][S+]1CNC(O)(CCOC)O1  34

BC1=COCC(O)=N1  0
BC1=NC(O)CC1=O  2
BC1=CC(O)C(O)=N1  5
BC(=C/C=O)/N=C/O  10
BC1=N[C@H](O)[C@H]2O[C@@H]12  31
BC1=CO[C@@H]2[C@@H](O)N12  31
[BH2-]=C1[NH+]=C(O)[C@H]2O[C@@H]12  33